Calculated reaction energies (gas phase, no zero-point energy; relative to separate molecules; products apart, ions in contact; closed-shell steps only)

**C=C(C)C.NC(F)OCF**

| product | reaction energy (kJ/mol) |
|---|---|
| CC(C)(C)NC(F)OCF | -73 ± 3 |
| CC(C)CNC(F)OCF | -62 ± 3 |

---

**CC1(C)C(=N)C1(C)N**

| product | reaction energy (kJ/mol) |
|---|---|
| CC(=[NH2+])C([NH-])=C(C)C | 21 ± 2 |
| CC(C)C(C)(N)C#N | -165 ± 2 |

---

**C[C@H]1C=C=CP[C@]1(C)S**

| product | reaction energy (kJ/mol) |
|---|---|
| C[C@H]1CC2=CP2[C@]1(C)S | -24 ± 3 |
| C[C@H]1C=C2CP2[C@]1(C)S | -17 ± 3 |
| CC(=S)C(C)/C=C/C=P | -80 ± 3 |
| CC1=PC=C=CC1C.S | 67 ± 3 |
| CC(=S)C(C)C=C=CP | -21 ± 3 |
| C[C@H]1[C@@H]2[C@H]3[C@@H]2P3[C@]1(C)S | -103 ± 3 |

---

**N=CC(O)F.OC1(Cl)SS1**

| product | reaction energy (kJ/mol) |
|---|---|
| F.N=CC=O.OC1(Cl)SS1 | 50 ± 3 |

---

**CC(=N)C(Cl)[BH2-][N+]12CSCC1C2**

| product | reaction energy (kJ/mol) |
|---|---|
| CC(=N)C(Cl)BN1CCCSC1 | -156 ± 4 |

---

**N/N=C1\O[SiH2]1.S=NC1NS1**

| product | reaction energy (kJ/mol) |
|---|---|
| NN(S/N=C1\NS1)C1O[SiH2]1 | -112 ± 9 |

---

**C[C@]1([C@@H](O)Cl)NC[C@@H]1F**

| product | reaction energy (kJ/mol) |
|---|---|
| C[C@]1(C=O)NC[C@@H]1F.Cl | 46 ± 3 |
| CC12C(F)C[NH+]1C2O.[Cl-] | 130 ± 3 |

---

**C=CC(N)(N)C=C**

| product | reaction energy (kJ/mol) |
|---|---|
| C=CC(=N)C=C.N | 34 ± 2 |
| C=CC(C)C(=N)N | -77 ± 2 |
| C=C/C(N)=C\CN | -16 ± 2 |
| C#C.CC=C(N)N | 124 ± 2 |
| C=C.C=CC(=N)N | 32 ± 2 |
| C=C[C@]1(N)N[C@@H]1C | 26 ± 2 |

---

**NC(Cl)(Cl)Cl**

| product | reaction energy (kJ/mol) |
|---|---|
| Cl.N=C(Cl)Cl | 27 ± 1 |

---

**B[C@]1(C)CC[C@@H]1O**

| product | reaction energy (kJ/mol) |
|---|---|
| C[C@H]1BCC[C@@H]1O | -111 ± 2 |
| BC(=C)C.C=CO | 71 ± 2 |
| BC1(C)C=CC1.O | 79 ± 2 |
| BC(C)(C=O)CC | -47 ± 2 |

---

**C=CCC(=O)C(N)=O**

| product | reaction energy (kJ/mol) |
|---|---|
| C=C/C=C(\[O-])C(=[NH2+])O | 125 ± 2 |
| C=C/C=C(\O)C(N)=O | 3 ± 2 |
| N=C1OCCCC1=O | 35 ± 2 |
| O=C1CCCNC1=O | -33 ± 2 |

---

**C=C1OC(=S)C1(N)O**

| product | reaction energy (kJ/mol) |
|---|---|
| C=C1OC(=S)C1=O.N | 51 ± 2 |
| C=C(OC=S)C(N)=O | -92 ± 2 |
| C=COC(=S)C(N)=O | -96 ± 2 |
| C=C=C(N)O.O=C=S | -25 ± 2 |
| C=C(OC=S)C(=N)O | -41 ± 2 |
| C=C1O[C@]2(S)O[C@]12N | 125 ± 2 |
| C=C1O[C@]2(S)N[C@]12O | 131 ± 2 |